Computed reactions, easiest found (gas phase, no zero-point energy; reactants and products apart; from a machine-learned potential, ±0.02 eV)

# O=S(=O)(Cl)CBr.[SiH4]
  O=[SH](Cl)(CBr)O[SiH3]   barrier 2.03 eV; ΔE +0.12 eV
  O=[SH](=O)CBr.[SiH3]Cl   barrier 2.46 eV; ΔE -1.14 eV
  O=S(O)([SiH3])(Cl)CBr   barrier 3.20 eV; ΔE +1.57 eV
  O=S(O)CBr.[SiH3]Cl   barrier 3.35 eV; ΔE -1.46 eV

# CC#CCS(=O)(=O)Cl.[SiH4]
  CC#CC[SH](=O)(Cl)O[SiH3]   barrier 1.78 eV; ΔE +0.48 eV
  C/C([SiH3])=C/CS(=O)(=O)Cl   barrier 2.20 eV; ΔE -1.85 eV

# CS(=O)(=O)Cl.[SiH4]
  C[SH](=O)(Cl)O[SiH3]   barrier 1.92 eV; ΔE +0.75 eV
  C[SH](=O)=O.[SiH3]Cl   barrier 2.48 eV; ΔE -1.07 eV
  CS(=O)(O)([SiH3])Cl   barrier 3.24 eV; ΔE +1.82 eV
  O=S(=O)(Cl)C[SiH3].[H][H]   barrier 3.28 eV; ΔE +0.22 eV
  CS(=O)O.[SiH3]Cl   barrier 3.37 eV; ΔE -1.25 eV